Retro-[4+2] cycloaddition, calculated (gas phase, no zero-point energy; products apart; closed-shell steps only; machine-learned potential, ±0.6 kcal/mol)

(reaction energy, barrier; kcal/mol)
- CC1(Br)OCC(F)=NO1 → C=C(F)N=O.CC(=O)Br: 28, 50
- C[C@@H]1C[C@@]2(CO)C=CC(=C2)O1 → C=CC.O=C1C=CC(CO)=C1: -36, 18
- O=C1C=CCC(CF)C1 → C=CC=C=O.C=CCF: 53, 76
- COC1CC=CC(=O)C1 → C=CC=C=O.C=COC: 48, 71
- CC1=C=C(Br)OCO1 → C=O.CC(=O)C#CBr: 0, 33
- O=C1C=CCC(Br)C1 → C=CBr.C=CC=C=O: 54, 78
- C1COC2=C(C1)NCCC2 → C=C.C=C1NCCCC1=O: 27, 52
- C[Si](C)(C)C1CC=CC(=O)C1 → C=CC=C=O.C=C[Si](C)(C)C: 50, 72
- O=C1C=CCC(c2ccco2)C1 → C=CC=C=O.C=Cc1ccco1: 48, 72
- CC1=C[C@@H]2CC[C@H]1[C@@H]2C → C=C.CC1=CC(C)C=C1: 30, 50